Calculated reaction energies (gas phase, no zero-point energy; reactants and products apart; closed-shell steps only)

{
  "reactant": "COCC(CO)N(C)C",
  "reactions_kj_mol": [
    {
      "product": "CNC.COC/C=C\\O",
      "reaction_energy": 62,
      "error": 3,
      "type": "loss of dimethylamine"
    },
    {
      "product": "C=C(COC)N(C)C.O",
      "reaction_energy": 32,
      "error": 3,
      "type": "loss of water"
    },
    {
      "product": "COC[CH-][N+](C)(C)CO",
      "reaction_energy": 203,
      "error": 3,
      "type": "[1,2] shift of a group"
    },
    {
      "product": "C=O.COCCN(C)C",
      "reaction_energy": 89,
      "error": 3,
      "type": "loss of formaldehyde"
    }
  ]
}
{
  "reactant": "NC1=NNC(N)CC1",
  "reactions_kj_mol": [
    {
      "product": "N=C1CCC(N)NN1",
      "reaction_energy": 25,
      "error": 2,
      "type": "[1,3] hydrogen shift"
    },
    {
      "product": "N=CCC/C(N)=N\\N",
      "reaction_energy": 68,
      "error": 2
    },
    {
      "product": "N.NC1=NN=CCC1",
      "reaction_energy": 58,
      "error": 2,
      "type": "loss of ammonia"
    },
    {
      "product": "N=CCCC(N)N=N",
      "reaction_energy": 112,
      "error": 2
    },
    {
      "product": "N[C@]12CC[C@H](NN1)N2",
      "reaction_energy": 48,
      "error": 2
    },
    {
      "product": "N.NC1=NNC=CC1",
      "reaction_energy": 52,
      "error": 2,
      "type": "loss of ammonia"
    }
  ]
}
{
  "reactant": "CC1C=NCCO1",
  "reactions_kj_mol": [
    {
      "product": "C=C/C=N\\CCO",
      "reaction_energy": 49,
      "error": 2
    },
    {
      "product": "C=C/N=C\\C(C)O",
      "reaction_energy": 51,
      "error": 2
    },
    {
      "product": "C.C1=COCC=N1",
      "reaction_energy": 77,
      "error": 2,
      "type": "loss of methane"
    },
    {
      "product": "C/C=C/NCC=O",
      "reaction_energy": 16,
      "error": 2
    },
    {
      "product": "C/C=C\\NCC=O",
      "reaction_energy": 30,
      "error": 2
    },
    {
      "product": "C[C@H]1C=N[C@H](C)O1",
      "reaction_energy": -35,
      "error": 2
    },
    {
      "product": "CC1C=NC=CO1.[H][H]",
      "reaction_energy": 129,
      "error": 2,
      "type": "loss of hydrogen"
    }
  ]
}
{
  "reactant": "CB(S)C=O.SC#CC#CBr",
  "reactions_kj_mol": [
    {
      "product": "CB(S)C(O)C(=C=S)C#CBr",
      "reaction_energy": -124,
      "error": 3,
      "type": "addition"
    },
    {
      "product": "C[B-](S)(C#[O+])/C(Br)=C/C#CS",
      "reaction_energy": -223,
      "error": 3,
      "type": "addition"
    },
    {
      "product": "CB(S)C(O)SC#CC#CBr",
      "reaction_energy": -92,
      "error": 3,
      "type": "addition"
    },
    {
      "product": "CB(S)C1OC(S)=C=C=C1Br",
      "reaction_energy": 7,
      "error": 4,
      "type": "[4+2] cycloaddition"
    },
    {
      "product": "C[B-](=C=O)[SH+]/C(C#CS)=C/Br",
      "reaction_energy": 4,
      "error": 3,
      "type": "addition"
    }
  ]
}
{
  "reactant": "CO[C@](C)(CO)[C@@H](O)C(C)=O",
  "reactions_kj_mol": [
    {
      "product": "CO[C@]1(C)CO[C@@](C)(O)[C@@H]1O",
      "reaction_energy": -10,
      "error": 2
    },
    {
      "product": "C.COC(C)(CO)C(O)=C=O",
      "reaction_energy": 143,
      "error": 2,
      "type": "loss of methane"
    },
    {
      "product": "COC(C)(CO)COC(C)=O",
      "reaction_energy": -30,
      "error": 2
    }
  ]
}
{
  "reactant": "S=NC1=C2[C@H]1[C@@H]2S",
  "reactions_kj_mol": [
    {
      "product": "S=NC#C/C=C\\S",
      "reaction_energy": -209,
      "error": 9
    },
    {
      "product": "S=NC1=C[C@@H]2S[C@H]12",
      "reaction_energy": -193,
      "error": 9
    },
    {
      "product": "SS/N=C1/C2=CC21",
      "reaction_energy": -90,
      "error": 9,
      "type": "[1,5] shift of a group"
    }
  ]
}
{
  "reactant": "COB1C=C1C.N=C1CSC1F",
  "reactions_kj_mol": [
    {
      "product": "C#CC.COB1CSC(F)C1=N",
      "reaction_energy": -65,
      "error": 4
    }
  ]
}
{
  "reactant": "C=C(N)CF.CC=C(Cl)Cl",
  "reactions_kj_mol": [
    {
      "product": "CC(CC(=N)CF)C(Cl)Cl",
      "reaction_energy": -108,
      "error": 3,
      "type": "addition"
    },
    {
      "product": "CCC(Cl)(Cl)C/C(N)=C/F",
      "reaction_energy": -111,
      "error": 3,
      "type": "addition"
    }
  ]
}
{
  "reactant": "C=C[C@]1(C)C(O)=C[C@@H](Cl)[C@@H]1O",
  "reactions_kj_mol": [
    {
      "product": "C/C=C(\\C)[C@@H](O)[C@H](Cl)C=C=O",
      "reaction_energy": 39,
      "error": 3
    },
    {
      "product": "C[C@H]1[C@@]2(C)[C@@H](O)C(Cl)=C[C@@]12O",
      "reaction_energy": 46,
      "error": 3
    },
    {
      "product": "CC[C@]1(C)C(=O)C=C(Cl)[C@@H]1O",
      "reaction_energy": -61,
      "error": 3
    },
    {
      "product": "C=C[C@]1(C)C(=O)C[C@@H](Cl)[C@@H]1O",
      "reaction_energy": -45,
      "error": 3,
      "type": "[1,3] hydrogen shift"
    },
    {
      "product": "C[C@]12CCO[C@H]1[C@H](Cl)C=C2O",
      "reaction_energy": -53,
      "error": 3
    },
    {
      "product": "C=C[C@@H](C)[C@@H](O)[C@H](Cl)C=C=O",
      "reaction_energy": 51,
      "error": 3
    },
    {
      "product": "C=C[C@H](C)/C(O)=C\\[C@@H](Cl)C=O",
      "reaction_energy": 52,
      "error": 3
    }
  ]
}
{
  "reactant": "CCN/C(C=C=O)=C/C#N",
  "reactions_kj_mol": [
    {
      "product": "CCNC(=C=C=O)C=C=N",
      "reaction_energy": 124,
      "error": 3,
      "type": "[1,5] hydrogen shift"
    },
    {
      "product": "C=C.N#CCC(=N)C=C=O",
      "reaction_energy": 108,
      "error": 3,
      "type": "loss of ethylene"
    },
    {
      "product": "C#CO.CCN=C=CC#N",
      "reaction_energy": 288,
      "error": 3
    },
    {
      "product": "CCNC1=C=C=NC(=O)C1",
      "reaction_energy": 193,
      "error": 3
    }
  ]
}
{
  "reactant": "CN=C=C=C(C)C(N)=O",
  "reactions_kj_mol": [
    {
      "product": "CN=C=C=C(C)C(=N)O",
      "reaction_energy": 58,
      "error": 3,
      "type": "[1,3] hydrogen shift"
    },
    {
      "product": "C=[N+]=C=C/C(C)=C(\\N)[O-]",
      "reaction_energy": 29,
      "error": 3,
      "type": "[1,4] hydrogen shift"
    },
    {
      "product": "CC#C/C=N\\C.N=C=O",
      "reaction_energy": 49,
      "error": 3,
      "type": "loss of isocyanic acid"
    },
    {
      "product": "CC=C=C=NC.N=C=O",
      "reaction_energy": 86,
      "error": 3,
      "type": "loss of isocyanic acid"
    }
  ]
}
{
  "reactant": "CCOCC(C)(C)S",
  "reactions_kj_mol": [
    {
      "product": "CCOC=C(C)C.S",
      "reaction_energy": 81,
      "error": 2,
      "type": "loss of hydrogen sulfide"
    },
    {
      "product": "CCOC(C)(C)CS",
      "reaction_energy": -1,
      "error": 2
    },
    {
      "product": "C=C.CC(C)(S)CO",
      "reaction_energy": 82,
      "error": 2,
      "type": "loss of ethylene"
    },
    {
      "product": "CCOCC(C)CS",
      "reaction_energy": 16,
      "error": 2
    }
  ]
}